Isomers by computed energy, kcal/mol (gas phase, no zero-point energy; best shapes found; from a machine-learned potential, ±0.6 kcal/mol)

CCCC(N)C(=O)CC  0
CCCC(=N)C(O)CC  5
CC/C=C/C(N)(O)CC  9
CCC[C@@H]1N[C@@]1(O)CC  20
CCC[CH-]/[NH+]=C(/O)CC  50